Loss of ketene, calculated reaction energy (gas phase, electronic energies; products apart; closed-shell steps only; ±0.6 kcal/mol)

(reaction energy; kcal/mol)
C#COC(C)CSN>>C/C=C\SN.C=C=O  -16
C#COC(C)CSN>>C=C=O.C=CCSN  -14
CCC(=S)C(F)C(C)=O>>C=C=O.CC/C(S)=C/F  29
C=C(Cl)C(/C=C/O)C(C)=O>>C/C(Cl)=C\C=C\O.C=C=O  21
NC1(CC=O)C=CC1>>C=C=O.NC1=CCC1  18
CC(=O)P1CCC1>>C1CPC1.C=C=O  29